Computed reactant, transition state and product (electronic energies, gas phase; ±2 kJ/mol)

CC1(C)NCCCN1 → CC(C)=NCCCN

Reactant (Å):
C 0.16 1.25 -1.33
C 0.69 0.46 -0.14
C 2.10 0.92 0.18
N -0.12 0.64 1.08
C -1.48 0.13 0.97
C -1.41 -1.36 0.68
C -0.56 -1.60 -0.56
N 0.75 -0.96 -0.48
H 0.79 1.08 -2.20
H -0.86 0.98 -1.60
H 0.17 2.32 -1.10
H 2.10 1.97 0.47
H 2.50 0.34 1.02
H 2.74 0.79 -0.69
H -0.14 1.63 1.32
H -1.99 0.31 1.92
H -2.07 0.62 0.19
H -2.42 -1.77 0.54
H -0.96 -1.87 1.53
H -0.41 -2.66 -0.73
H -1.08 -1.21 -1.44
H 1.28 -1.42 0.25

Transition state (Å), 257 kJ/mol above it:
C -0.02 1.18 -1.34
C 0.75 0.41 -0.27
C 2.11 1.03 -0.05
N 0.05 0.45 1.12
C -1.37 0.05 1.06
C -1.42 -1.39 0.54
C -0.43 -1.62 -0.61
N 0.87 -1.01 -0.36
H 0.54 1.10 -2.27
H -1.02 0.79 -1.52
H -0.11 2.24 -1.08
H 2.05 2.09 0.20
H 2.63 0.49 0.74
H 2.69 0.91 -0.96
H 0.22 1.26 1.72
H -1.79 0.11 2.06
H -1.91 0.74 0.42
H -2.45 -1.64 0.26
H -1.14 -2.05 1.37
H -0.28 -2.70 -0.71
H -0.87 -1.29 -1.56
H 0.66 -0.58 1.12

Product (Å), at 46 kJ/mol:
C 0.44 1.09 -1.78
C 1.18 0.05 -0.97
C 2.67 0.23 -0.87
N -0.62 0.98 1.63
C -1.75 0.05 1.63
C -1.38 -1.27 0.98
C -0.79 -1.13 -0.42
N 0.65 -0.93 -0.36
H 1.14 1.79 -2.24
H -0.16 0.64 -2.57
H -0.23 1.65 -1.12
H 2.89 1.21 -0.44
H 3.10 -0.55 -0.25
H 3.12 0.21 -1.86
H -0.81 1.77 2.23
H -2.13 -0.16 2.64
H -2.56 0.51 1.07
H -2.28 -1.88 0.93
H -0.66 -1.81 1.60
H -0.94 -2.07 -0.96
H -1.32 -0.35 -0.96
H 0.21 0.52 1.99

Changing bonds at start, saddle and product (Å; atoms numbered as listed): C2-N4 1.47, 1.56, 3.30; N8-H22 1.01, 1.56, 2.80; N4-H22 2.63, 1.19, 1.01